[1,5] shift of a group, calculated (gas phase, no zero-point energy; closed-shell steps only; machine-learned potential, ±0.5 kcal/mol)

(barrier, reaction energy; kcal/mol)
O=C(O)/C=C\C=C\[SiH3]>>O=C=C/C=C\C(O)[SiH3]  54.2  32.4
CO/C=C\C=C/COC>>C=C/C=C\C(OC)OC  54.7  -3.5
C=C/C=C\N(C)C>>CC/C=C\C=N\C  63.1  -11.5
C=C/C=C\SC>>CC/C=C\C=S  59.9  -2.8
COC(=O)/C=C\C=C\C(=O)O>>COC(/C=C\C=C=O)C(=O)O  53.9  30.0
C/C(=C/c1ccccc1)C1CO1>>CC1=CCOC2C=CC=CC2=C1  47.9  5.6